Loss of ammonia, calculated (gas phase, electronic energies; products apart; closed-shell steps only)

(barrier, reaction energy; eV)
CCC(C)CCCC(N)N>>CCC(C)CC/C=C/N.N  3.26 ± 0.03  +0.65 ± 0.03
C/N=C/CC(C)(Cl)N(C)N>>C=NC(C)(Cl)C/C=N/C.N  3.20 ± 0.09  -0.30 ± 0.03
CC1(N)CCC[SiH2]1>>C=C1CCC[SiH2]1.N  3.08 ± 0.02  +0.63 ± 0.02
CCC(C)CCCC(N)N>>CCC(C)CC/C=C\N.N  3.27 ± 0.03  +0.64 ± 0.03
C[C@@]1(N)CC=N[C@@H]1O>>C=C1CC=NC1O.N  3.14 ± 0.02  +0.87 ± 0.02
NCCC1OCCO1>>C=CC1OCCO1.N  2.77 ± 0.03  +0.73 ± 0.02
C=CCC[C@@H](C)[C@H](N)CN>>C=CCCC(C)/C=C/N.N  3.35 ± 0.03  +0.42 ± 0.03
CC(=O)N(N)CN>>CC(=O)/N=C\N.N  3.08 ± 0.02  -0.70 ± 0.02
C/C(N)=C(\C)C(N)=O>>CC(=N)C(C)=C=O.N  1.87 ± 0.02  +1.62 ± 0.02
CN1CCNC(C)(N)S1>>CC1=NCCN(C)S1.N  2.42 ± 0.03  +0.27 ± 0.03
CC[C@@H](N)[C@@](N)(O)CC>>CCC(=O)C(N)CC.N  1.78 ± 0.03  +0.35 ± 0.03
C=C(/C(N)=N/C)C(N)O>>C=C(C=O)/C(N)=N/C.N  1.73 ± 0.03  +0.33 ± 0.03